Computed reactions, easiest found (gas phase, electronic energies; reactants and products apart; closed-shell steps only; machine-learned potential)

C=CC(=C)C.CN=C=S

| product | barrier (kcal/mol) | reaction energy (kcal/mol) | kind |
|---|---|---|---|
| C=NC(=S)CCC(=C)C | 41.6 ± 0.6 | -5.1 ± 0.6 | addition |

NN.S=C=NCC1CC1

| product | barrier (kcal/mol) | reaction energy (kcal/mol) | kind |
|---|---|---|---|
| NNS/C=N/CC1CC1 | 60.2 ± 2.1 | 4.0 ± 0.6 | addition |

CC(C)(C)CN=C=S.CS

| product | barrier (kcal/mol) | reaction energy (kcal/mol) | kind |
|---|---|---|---|
| CS/C(S)=N\CC(C)(C)C | 31.3 ± 0.7 | -3.6 ± 0.7 | addition |
| CSC(=S)NCC(C)(C)C | 33.5 ± 0.7 | -18.0 ± 0.7 | addition |
| CC(C)(C)C/N=C(/S)CS | 76.8 ± 0.8 | -1.2 ± 0.7 | addition |

BO.NCCN=C=S

| product | barrier (kcal/mol) | reaction energy (kcal/mol) | kind |
|---|---|---|---|
| NCCN(BO)C=S | 14.6 ± 0.6 | -44.5 ± 0.6 | addition |
| NCC/N=C/SBO | 22.6 ± 0.6 | -25.0 ± 0.6 | addition |
| NCC/N=C\SBO | 27.9 ± 0.6 | -26.5 ± 0.6 | addition |
| NC(BO)CN=C=S.[H][H] | 43.9 ± 0.6 | 4.2 ± 0.6 |  |
| BO/C(S)=N\CCN | 45.5 ± 0.6 | 5.5 ± 0.6 | addition |

C=CC=C.NCCN=C=S

| product | barrier (kcal/mol) | reaction energy (kcal/mol) | kind |
|---|---|---|---|
| NCC/N=C1\CC=CCS1 | 31.0 ± 0.7 | -17.5 ± 0.7 | [4+2] cycloaddition |
| NCCN1CC=CCC1=S | 34.1 ± 0.7 | -30.0 ± 0.7 | [4+2] cycloaddition |
| C=CC(C)C(=S)/N=C\CN | 39.3 ± 0.7 | -6.3 ± 0.7 | addition |
| C=CCCC(=S)/N=C\CN | 40.3 ± 0.7 | -6.7 ± 0.7 | addition |

CC(=C=C=O)C1CP1C

| product | barrier (kcal/mol) | reaction energy (kcal/mol) | kind |
|---|---|---|---|
| CC1=CCP(C)OC#C1 | 41.7 ± 2.1 | 11.2 ± 0.6 | [1,5] shift of a group |
| C=PC/C=C(\C)C=C=O | 44.9 ± 0.6 | -4.5 ± 0.6 |  |
| C=P(C)=CC(C)=C=C=O | 53.0 ± 2.1 | 21.7 ± 0.6 | ring opening |
| CC#CC=O.CP1C=C1 | 70.9 ± 0.6 | 47.9 ± 0.6 |  |